Loss of ammonia, calculated (gas phase, electronic energies; products apart; closed-shell steps only; ±0.6 kcal/mol)

(barrier, reaction energy; kcal/mol)
C/N=C(\OC)C(N)O>>C/N=C(/C=O)OC.N  39.2  15.1
CO/C(C)=C(/[C@@H](C)F)[C@H](N)O>>CO/C(C)=C(\C=O)C(C)F.N  40.3  5.0
COC(P)C(=O)C(N)=O>>COC1PC(=O)C1=O.N  55.7  34.8
C/C(C=O)=C/C(N)N>>C/C(C=O)=C/C=N.N  56.1  9.2
CC(=S)C(=O)NC(N)=O>>CC(=S)C(=O)N=C=O.N  60.0  33.8
C=CC[C@]1(CC)N[C@H]1N>>C=CCC1(CC)C=N1.N  61.7  25.6
CC(N)C#CC(N)=O>>C=CC#CC(N)=O.N  72.5  14.8
CN[C@H](C)[C@H](N)NN>>CNC(C)C(=N)N.N  76.3  -25.2
CC[BH-]1CC(CN)[NH2+]1>>C=C1C[BH-](CC)[NH2+]1.N  77.9  19.2
CCOC(N)C(C)C>>CCOC=C(C)C.N  80.7  17.6